Calculated reactions (electronic energies, gas phase; products apart; closed-shell steps only)

reactant: C=C=C(O)/C(=C/[NH2:1])C(C)=[O:2]
product: C=C=C(O)/C(C=[NH:1])=C(\C)[OH:2]
bonds: broken N1-H3; formed O2-H3
reaction energy: +26 ± 3 kJ/mol
barrier: 39 ± 3 kJ/mol

reactant: C=[C:1]=C(/C(=C/N)C(C)=O)[OH:2]
product: C=[CH:1]C(/C(=C/N)C(C)=O)=[O:2]
bonds: broken O2-H3; formed C1-H3
reaction energy: -116 ± 3 kJ/mol
barrier: 158 ± 3 kJ/mol

reactant: C=[C:1]=C([OH:2])/[C:3](C(C)=O)=[CH:4]/N
product: C=[C:1]1C(=[O:2])[C@H:3](C(C)=O)[C@@H:4]1N
bonds: broken O2-H5; formed C1-C4, C3-H5
reaction energy: -33 ± 3 kJ/mol
barrier: 249 ± 3 kJ/mol

reactant: CC(=O)/[C:3](=C\[NH2:4])C(O)=[C:2]=[CH2:1]
product: CC(=O)[C:3]1(C=[NH:4])C(O)=[C:2]1[CH3:1]
bonds: broken N4-H5; formed C1-H5, C2-C3
reaction energy: +89 ± 3 kJ/mol
barrier: 275 ± 3 kJ/mol

reactant: CC(=O)/C(C(O)=C=[CH2:1])=[CH:2]\N
product: CC(=O)/C(=C(/O)C#[CH:1])[CH2:2]N
bonds: broken C1-H3; formed C2-H3
reaction energy: +28 ± 3 kJ/mol
barrier: 340 ± 3 kJ/mol

reactant: N[C@H]1C=C[C@@H:1]2[CH2:2][C@H:3]1[S:4]2
product: NC(/C=C\[CH:1]=[S:4])[CH:3]=[CH2:2]
bonds: broken C1-C2, C3-S4
reaction energy: +73 ± 2 kJ/mol
barrier: 222 ± 9 kJ/mol

reactant: C1[C@@H]2S[C@H]1[C@@H]([NH2:1])[CH:2]=[CH:3]2
product: C1[C@@H]2S[C@H]1[C@H]1[NH:1][C@H:2]1[CH2:3]2
bonds: broken N1-H4; formed N1-C2, C3-H4
reaction energy: +58 ± 2 kJ/mol
barrier: 363 ± 2 kJ/mol

reactant: NC[C@@H:1]1CC(=S)[C@@H:2]1[NH2:3]
product: NC[CH2:1]CC(=S)[CH:2]=[NH:3]
bonds: broken C1-C2, N3-H4; formed C1-H4
reaction energy: -23 ± 2 kJ/mol
barrier: 388 ± 2 kJ/mol

reactant: NC[C@H]1[C@@H]([NH2:3])[C:2](=S)[CH2:1]1
product: NC[C@@H]([C@@H]1[C:2](=S)[NH:3]1)[CH3:1]
bonds: broken C1-C2, N3-H4; formed C1-H4, C2-N3
reaction energy: +37 ± 2 kJ/mol
barrier: 388 ± 2 kJ/mol

reactant: CP(O)C(=[CH2:1])[CH:2](N)[O:3][CH3:4]
product: CP(O)/C([CH3:1])=[CH:2]/N.[O:3]=[CH2:4]
bonds: broken C2-O3, C4-H5; formed C1-H5
reaction energy: +38 ± 3 kJ/mol
barrier: 198 ± 3 kJ/mol

reactant: C=C(P(C)O)[CH:1]([NH2:2])[O:3]C
product: C=C(P(C)O)[CH:1]=[NH:2].C[OH:3]
bonds: broken C1-O3, N2-H4; formed O3-H4
reaction energy: +56 ± 3 kJ/mol
barrier: 250 ± 3 kJ/mol

reactant: C=C(C(N)OC)[P:1]([CH3:2])[OH:3]
product: C=C(C(N)OC)[P:1]=[CH2:2].[OH2:3]
bonds: broken P1-O3, C2-H4; formed O3-H4
reaction energy: +160 ± 3 kJ/mol
barrier: 294 ± 3 kJ/mol

reactant: COC([C:2](P(C)O)=[CH2:1])[NH2:3]
product: CO[C@H]1[C@@:2](P(C)O)([CH3:1])[NH:3]1
bonds: broken N3-H4; formed C1-H4, C2-N3
reaction energy: +50 ± 3 kJ/mol
barrier: 318 ± 3 kJ/mol